Calculated reactions (gas phase, electronic energies; closed-shell steps only)

reactant: C/C(=C/N)C(=S)C(C)(N)Cl
product: C/C(C=N)=C(/S)C(C)(N)Cl
barrier: 11.3 ± 0.7 kcal/mol

reactant: C/C(=C/N)C(=S)C(C)(N)Cl
product: CC(=N)C(=S)/C(C)=C\N.Cl
barrier: 26.7 ± 0.7 kcal/mol

reactant: C/C(=C/N)C(=S)C(C)(N)Cl
product: C[C@H](C=N)C(=S)[C@@](C)(N)Cl
barrier: 64.1 ± 0.7 kcal/mol

reactant: C/C(=C/N)C(=S)C(C)(N)Cl
product: C=C(N)Cl.CC(=C=S)CN
barrier: 73.6 ± 0.7 kcal/mol

reactant: C/C(=C/N)C(=S)C(C)(N)Cl
product: C[C@H]1C(=S)[C@](N)(Cl)C[C@H]1N
barrier: 81.8 ± 0.7 kcal/mol

* * *

reactant: BC/C(C#CCN)=C/Br
product: NCC#CC1(CBr)BC1
barrier: 27.5 ± 0.6 kcal/mol

reactant: BC/C(C#CCN)=C/Br
product: NCC1=C=C(CBr)CB1
barrier: 68.7 ± 0.6 kcal/mol

reactant: BC/C(C#CCN)=C/Br
product: BCC(=C=C1CN1)CBr
barrier: 79.4 ± 0.6 kcal/mol

reactant: BC/C(C#CCN)=C/Br
product: BCC(=C/Br)/C=C1\CN1
barrier: 93.6 ± 0.7 kcal/mol

* * *

reactant: CC[SiH](C#CCCl)CC
product: C=C=C(Cl)[SiH](CC)CC
barrier: 57.0 ± 0.6 kcal/mol

reactant: CC[SiH](C#CCCl)CC
product: C=C.CC[SiH]=C=CCCl
barrier: 63.0 ± 0.7 kcal/mol

reactant: CC[SiH](C#CCCl)CC
product: CC[SiH]1C=C(CCl)CC1
barrier: 79.0 ± 2.1 kcal/mol

reactant: CC[SiH](C#CCCl)CC
product: CC.CC[SiH]=C=C=CCl
barrier: 83.8 ± 0.7 kcal/mol

reactant: CC[SiH](C#CCCl)CC
product: CC[SiH]=C=C(CC)CCl
barrier: 89.8 ± 0.6 kcal/mol